Computed reactions, easiest found (gas phase, electronic energies; relative to separate molecules; machine-learned potential, ±0.8 kcal/mol)

Reactions of C1=CCC=C1.COC(=O)OCS
  COC(=O)OCSC1C=CCC1   Ea = 32.0 kcal/mol; ΔE -18.6 kcal/mol  (addition)
  COC(=O)[C@H]1C=C[C@@H](OCS)C1   Ea = 58.7 kcal/mol; ΔE -8.7 kcal/mol
  O=C(OCS)OCC1C=CCC1   Ea = 65.0 kcal/mol; ΔE -21.1 kcal/mol  (addition)